Calculated reactions (gas phase, no zero-point energy; products apart; closed-shell steps only; from a machine-learned potential, ±0.5 kcal/mol)

O=C1CC(=[NH:1])[NH:2]1>>O=C1CC([NH2:1])=[N:2]1
broken N2–H3; formed N1–H3
reaction energy 4 kcal/mol, Ea = 61 kcal/mol

N=[C:1]1[CH2:2][C:3](=O)[NH:4]1>>N=[C:1]=[NH:4].O=[C:3]=[CH2:2]
broken C1–C2, C3–N4
reaction energy 32 kcal/mol, Ea = 62 kcal/mol

N=C1CC(=[O:1])[NH:2]1>>N=C1CC([OH:1])=[N:2]1
broken N2–H3; formed O1–H3
reaction energy 18 kcal/mol, Ea = 67 kcal/mol

O=C1N[C:2](=[NH:1])[CH2:3]1>>O=C(N[C:2]#[N:1])[CH3:3]
broken N1–H4, C2–C3; formed C3–H4
reaction energy -6 kcal/mol, Ea = 91 kcal/mol

O=C1NC(=[NH:1])[CH2:2]1>>O=C1NC([NH2:1])=[CH:2]1
broken C2–H3; formed N1–H3
reaction energy 16 kcal/mol, Ea = 92 kcal/mol